Isomers, calculated energies in eV (gas phase, no zero-point energy; best shapes found; ±0.03 eV)

CCC1(F)C(=O)CC12CSC2 < CC[C@@]1(F)[C@@H](C=O)C12CSC2 < CC[C@@]1(F)[C@H](C=O)C12CSC2 < CC/C(F)=C(\O)CC12[CH-][S+]1C2 < CC/C(F)=C(/O)CC12[CH-][S+]1C2
0.00, 0.33, 0.39, 2.78, 2.89

---

CC(/C=C/N(C)O)=[NH+]\[O-] < C/C(=C/CN(C)O)N=O < C[C@@H](N=O)[C@@H]1CN(C)O1
0.00, 0.41, 0.92